Loss of hydrogen chloride, calculated reaction energy (gas phase, no zero-point energy; products apart; closed-shell steps only)

(reaction energy; kcal/mol)
C[C@@H]1C=C(F)SC[C@@]1(N)Cl → CC1C=C(F)SCC1=N.Cl: +16.6 ± 0.7
C#CCOC(C)(Cl)NCN → C#CCO/C(C)=N/CN.Cl: +6.4 ± 0.7
CC(Cl)(CBr)C1=NN1 → C/C(=C\Br)C1=NN1.Cl: +13.5 ± 0.6
C=N[C@@H]1C=C[C@@](O)(Cl)O1 → C=Nc1ccc(O)o1.Cl: +4.4 ± 0.6
N=CCC(N)=C=CCl → C#CC(=N)CC=N.Cl: +16.0 ± 0.6
O=NC#CCCCl → C=CC#CN=O.Cl: +16.3 ± 0.5
CC/C(=C/N)C(Cl)CC → CC/C=C(\C=N)CC.Cl: +16.9 ± 0.6
CN1CC(S)(Cl)C1 → CN1CC(=S)C1.Cl: +13.9 ± 0.5
CC1=C(C)C(Cl)C(=O)N1 → CC1=CC(=O)N=C1C.Cl: +21.2 ± 0.6
C=CC(C)(Cl)CO → C=CC(=C)CO.Cl: +18.8 ± 0.5
N=C1CC=NC1(Cl)N=O → Cl.N=C1C=CN=C1N=O: +14.6 ± 2.1
CSC(Cl)=C=C(C)P → C=C(P)C#CSC.Cl: +15.9 ± 0.6
C#C[C@@]1(Cl)N[C@]1(O)S → C#CC(=N)C(O)=S.Cl: -19.2 ± 0.6